Computed barriers for different R in [R]CC(=O)N(C)C ([1,3] shift of a group) (gas phase, no zero-point energy; closed-shell steps only; lowest routes found; ±0.6 kcal/mol)

R = dihydroxyboryl: CN(C)C(=O)CB(O)O → C/N=C(\CB(O)O)OC

barrier, reaction energy (kcal/mol)
difluoromethyl: 71.6, 17.3
trifluoromethyl: 71.8, 16.3
mercapto: 72.3, 17.6
methoxycarbonyl: 72.4, 17.5
methyl: 72.4, 17.7
cyano: 72.6, 17.9
dihydroxyboryl: 73.2, 20.4
fluoro: 73.7, 17.9
dimethylamino: 74.3, 17.9
2-hydroxyethyl: 74.4, 19.6
hydroxy: 74.8, 21.6